Computed reactions, easiest found (electronic energies, gas phase; reactants and products apart; closed-shell steps only)

**C#CP(N)CN.NBCN**
- NCP(N)C1=C[BH-](N)C[NH2+]1: reaction energy -6.8 ± 0.7 kcal/mol, barrier 24.4 ± 0.8 kcal/mol

* * *

**COC1(O)SNCOC1=S**
- C=NSC(O)(OC)C(O)=S: reaction energy 0.7 ± 0.7 kcal/mol, barrier 24.8 ± 0.7 kcal/mol
- CO[C@]12O[C@@]1(S)OCNS2: reaction energy 17.9 ± 0.7 kcal/mol, barrier 37.7 ± 0.7 kcal/mol
- COC(=O)C(=S)OCNS: reaction energy -7.6 ± 0.7 kcal/mol, barrier 45.4 ± 0.7 kcal/mol
- CO.O=C1SNCOC1=S: reaction energy 9.4 ± 0.7 kcal/mol, barrier 49.4 ± 0.7 kcal/mol
- CO[C@]1(O)SN2CO[C@@]21S: reaction energy 30.5 ± 0.7 kcal/mol, barrier 60.6 ± 0.7 kcal/mol
- COC(O)(C=S)SNC=O: reaction energy -5.7 ± 0.8 kcal/mol, barrier 62.8 ± 0.8 kcal/mol

* * *

**C=C1SC(=O)C1F**
- O=C1C=C(CF)S1: reaction energy 3.6 ± 0.5 kcal/mol, barrier 76.9 ± 0.5 kcal/mol
- O=C=CC(=S)CF: reaction energy 1.9 ± 0.5 kcal/mol, barrier 90.2 ± 2.1 kcal/mol

* * *

**C=C1CC(=C=NO)OC1C**
- C=C1C[C@](O)(C#N)O[C@@H]1C: reaction energy -65.3 ± 0.7 kcal/mol, barrier 24.8 ± 2.1 kcal/mol
- C/C=C1/CC(=O)/C(=N\O)C1: reaction energy -38.3 ± 0.7 kcal/mol, barrier 47.2 ± 2.1 kcal/mol
- C=CC(=C)CC(=O)/C=N\O: reaction energy -19.8 ± 0.7 kcal/mol, barrier 51.6 ± 0.8 kcal/mol

* * *

**C[C@H]1C[C@@](O)(Cl)C=N1**
- CC1CC(=O)C=N1.Cl: reaction energy 5.9 ± 0.6 kcal/mol, barrier 28.5 ± 0.6 kcal/mol
- CC1C=C(O)C=N1.Cl: reaction energy 13.9 ± 0.6 kcal/mol, barrier 40.0 ± 0.6 kcal/mol
- CC1=NC=C(Cl)C1.O: reaction energy 10.6 ± 0.6 kcal/mol, barrier 72.5 ± 0.6 kcal/mol
- C[C@H]1C[C@]2(Cl)O[C@@H]2N1: reaction energy 15.2 ± 0.6 kcal/mol, barrier 73.9 ± 0.6 kcal/mol
- CC(C)/N=C\C(=O)Cl: reaction energy 6.7 ± 0.6 kcal/mol, barrier 84.8 ± 0.6 kcal/mol

* * *

**C=CC(C=O)(C=O)CC**
- C/C=C(/C=O)CC.[C-]#[O+]: reaction energy -9.5 ± 0.4 kcal/mol, barrier 42.9 ± 0.4 kcal/mol
- CC/C(C=O)=C\CC=O: reaction energy -6.9 ± 0.4 kcal/mol, barrier 45.7 ± 0.5 kcal/mol
- C=CC(=C=O)CC.C=O: reaction energy 24.5 ± 0.4 kcal/mol, barrier 65.4 ± 0.4 kcal/mol
- C=C/C(C=O)=C\C.C=O: reaction energy 22.1 ± 0.4 kcal/mol, barrier 68.8 ± 0.5 kcal/mol
- C#C.CC/C(C=O)=C\O: reaction energy 36.4 ± 0.4 kcal/mol, barrier 68.8 ± 0.4 kcal/mol
- CCC1CC1(C=O)C=O: reaction energy -2.4 ± 0.4 kcal/mol, barrier 70.5 ± 2.0 kcal/mol